Calculated reactions, lowest barriers found (gas phase, no zero-point energy; products apart; closed-shell steps only; machine-learned potential)

reaction, barrier, reaction energy (kcal/mol)
BrC1=N[C@H]2C[C@@H]12>>BrC1=CCC=N1,30.7 ± 2.1,-41.4 ± 0.4
BrC1=N[C@H]2C[C@@H]12>>C=C[CH-][N+]#CBr,46.0 ± 0.4,2.3 ± 0.4
BrC1=N[C@H]2C[C@@H]12>>C=CC1N=C1Br,52.4 ± 2.0,-3.4 ± 0.4
BrC1=N[C@H]2C[C@@H]12>>BrC[C@H]1C2=N[C@H]21,61.3 ± 0.4,31.5 ± 0.4
BrC1=N[C@H]2C[C@@H]12>>C=C1C=NC1Br,66.9 ± 2.0,-14.6 ± 0.4
BrC1=N[C@H]2C[C@@H]12>>C=C1C=C(Br)N1,67.8 ± 2.1,-9.1 ± 0.4
C[C@H](Cl)O[C@](F)(C=S)CN>>CC(=O)Cl.NC/C(F)=C\S,42.2 ± 0.7,3.4 ± 0.7
C[C@H](Cl)O[C@](F)(C=S)CN>>C=COC(F)(C=S)CN.Cl,45.5 ± 0.7,27.2 ± 0.7
C[C@H](Cl)O[C@](F)(C=S)CN>>CC(=O)Cl.NC/C(F)=C/S,48.1 ± 0.7,1.4 ± 0.7
C[C@H](Cl)O[C@](F)(C=S)CN>>C[C@H](Cl)O[C@@]1(F)CNSC1,59.4 ± 0.7,-8.4 ± 0.7
C[C@H](Cl)O[C@](F)(C=S)CN>>CC=O.NCC(F)(Cl)C=S,61.2 ± 0.7,13.8 ± 0.7
C[C@H](Cl)O[C@](F)(C=S)CN>>CC(Cl)OC(=C=S)CN.F,63.1 ± 0.7,24.1 ± 0.7
C[C@H](Cl)O[C@](F)(C=S)CN>>C=CCl.NCC(O)(F)C=S,69.0 ± 0.7,16.7 ± 0.7
C[C@H](Cl)O[C@](F)(C=S)CN>>CC(O)Cl.NCC(F)=C=S,80.5 ± 0.7,29.6 ± 0.7
C#CC(=O)[C@H](CC)[Si@@H](C)S>>C=C1C(=O)[C@H](CC)[Si@@]1(C)S,42.7 ± 0.7,-22.1 ± 0.7
C#CC(=O)[C@H](CC)[Si@@H](C)S>>C/C=C\[SiH](C)S.C=C=C=O,52.4 ± 0.7,31.1 ± 0.7
C#CC(=O)[C@H](CC)[Si@@H](C)S>>C#CC(=O)CCC.C[SiH]=S,57.0 ± 0.7,26.6 ± 0.7
C#CC(=O)[C@H](CC)[Si@@H](C)S>>C#C/C(O)=C(\CC)[SiH](C)S,61.9 ± 0.7,5.8 ± 0.7
C=N[C@]1(C)CC[C@]1(F)CC>>C/C=C(/F)CC/C(C)=N/C,50.2 ± 0.7,-2.8 ± 0.7
C=N[C@]1(C)CC[C@]1(F)CC>>C=NC1(C)CC=C1CC.F,64.4 ± 0.7,20.8 ± 0.7
C=N[C@]1(C)CC[C@]1(F)CC>>C=NC(C)(CC)/C(F)=C/C,104.9 ± 0.7,1.8 ± 0.7
CCN(CC)CNO>>C=NO.CCNCC,51.5 ± 0.6,7.8 ± 0.6
CCN(CC)CNO>>CCN(C=N)CC.O,60.2 ± 0.6,-38.8 ± 0.6
CCN(CC)CNO>>C=C.CCNCNO,69.8 ± 0.6,20.6 ± 0.6
CCN(CC)CNO>>C=NCC.CCNO,84.5 ± 0.6,14.6 ± 0.6
CCN(CC)CNO>>C=CN(CC)CN.O,89.4 ± 2.1,-26.3 ± 0.6
NC1(N)CCCCC1O>>N.N=C1CCCCC1O,54.3 ± 0.6,11.5 ± 0.6
NC1(N)CCCCC1O>>NC1(N)C=CCCC1.O,76.8 ± 0.6,16.1 ± 0.6
NC1(N)CCCCC1O>>N.NC1=CCCCC1O,77.9 ± 0.6,17.1 ± 0.6
NC1(N)CCCCC1O>>CCCCC(N)(N)C=O,88.2 ± 0.6,16.0 ± 0.6
CCC(C=O)CON>>CC[C@H]1CON[C@@H]1O,34.1 ± 0.6,-8.1 ± 0.6
CCC(C=O)CON>>C=C.NOC/C=C/O,61.8 ± 0.6,35.3 ± 0.6
CCC(C=O)CON>>C=C(C=O)CC.NO,64.0 ± 0.6,11.6 ± 0.6
CCC(C=O)CON>>C=O.CC/C=C/ON,70.7 ± 0.6,29.6 ± 0.6
NNC1C=C=C(F)CC1>>F[C@]12C=C[C@H](CC1)NN2,26.1 ± 0.7,-52.0 ± 0.6
NNC1C=C=C(F)CC1>>C=C=C(F)C/C=C/NN,56.2 ± 0.7,-6.0 ± 0.6
NNC1C=C=C(F)CC1>>N.N=C1C=C=C(F)CC1,61.9 ± 0.7,-16.2 ± 0.6
NNC1C=C=C(F)CC1>>F.NNC1=CC#CCC1,78.8 ± 0.6,21.4 ± 0.6
C=C(Cl)C(C)(N)SCOC>>C/C(N)=C(/C)Cl.COC=S,39.9 ± 0.7,3.2 ± 0.7
C=C(Cl)C(C)(N)SCOC>>C=C(Cl)C(C)=N.COCS,40.7 ± 0.7,15.1 ± 0.7
C=C(Cl)C(C)(N)SCOC>>C=C(Cl)C(=C)SCOC.N,70.5 ± 0.7,16.9 ± 0.7
C=C(Cl)C(C)(N)SCOC>>C=CCl.COCSC(C)=N,72.5 ± 0.7,16.0 ± 0.7
C=C(Cl)C(C)(N)SCOC>>C#CC(C)(N)SCOC.Cl,75.9 ± 0.7,33.0 ± 0.7
C=C(Cl)C(C)(N)SCOC>>COCS[C@]1(C)N[C@@]1(C)Cl,76.8 ± 0.7,7.7 ± 0.7
C[C@H]1CC[C@](C)(Cl)C(=N)O1>>C/C=C/CC(C)(Cl)C(N)=O,64.2 ± 0.7,-4.8 ± 0.7
C[C@H]1CC[C@](C)(Cl)C(=N)O1>>C[C@@H](CC[C@H](C)Cl)OC#N,102.3 ± 0.7,15.8 ± 0.7
CCCO[C@H](C)[C@H](O)F>>CCCOC(C)C=O.F,48.6 ± 0.6,14.2 ± 0.6
CCCO[C@H](C)[C@H](O)F>>CCCO/C(C)=C\O.F,57.7 ± 0.7,18.8 ± 0.6
CCCO[C@H](C)[C@H](O)F>>C=CC.C[C@@H](O)[C@H](O)F,72.7 ± 0.6,14.4 ± 0.6
CCCO[C@H](C)[C@H](O)F>>C=CC(O)F.CCCO,74.0 ± 0.6,22.5 ± 0.6
CCCO[C@H](C)[C@H](O)F>>CCCO[C@@H](F)[C@H](C)O,84.6 ± 0.6,1.6 ± 0.6
CCCO[C@H](C)[C@H](O)F>>CCCO/C(C)=C/F.O,86.3 ± 0.6,22.7 ± 0.6
CC/C=[N+](\[BH2-]/C(F)=N\C)CC>>CC.CC[N+]#C[BH2-]/C(F)=N\C,99.5 ± 0.8,24.8 ± 0.8
CC/C=[N+](\[BH2-]/C(F)=N\C)CC>>C.CC/C=[N+](/CC)[BH-]1N=C1F,100.5 ± 2.1,19.0 ± 0.8